Computed reactant, transition state and product (electronic energies, gas phase; from a machine-learned potential, ±3 kJ/mol)

CC#COC(C)(C)CCN → CC(C)=CCN.CC=C=O

25
reactant, positions in Å
C -3.2 -0.5 2.8
C -2.3 0.2 1.9
C -1.6 0.8 1.1
O -0.9 1.5 0.2
C 0.3 0.8 -0.2
C 1.2 0.5 1.0
C 1.0 1.8 -1.1
C -0.1 -0.4 -1.0
C 1.0 -1.5 -1.2
N 2.1 -1.0 -2.0
H -2.7 -0.5 3.8
H -3.4 -1.5 2.5
H -4.1 0.0 2.9
H 0.7 -0.2 1.6
H 2.2 0.1 0.6
H 1.4 1.4 1.5
H 1.2 2.7 -0.5
H 0.3 2.1 -1.9
H 1.9 1.4 -1.6
H -0.5 -0.1 -1.9
H -0.9 -0.9 -0.4
H 0.5 -2.4 -1.7
H 1.4 -1.9 -0.3
H 1.8 -0.7 -2.9
H 2.8 -1.7 -2.2

25
transition state, 135 kJ/mol above the reactant
C -3.0 -1.2 1.6
C -2.0 -0.1 1.2
C -1.5 1.0 1.4
O -0.7 1.9 1.1
C 0.7 1.0 -0.3
C 1.8 1.0 0.7
C 0.6 2.2 -1.2
C 0.0 -0.2 -0.7
C 0.7 -1.5 -0.4
N 1.8 -1.7 -1.3
H -2.8 -1.5 2.6
H -2.9 -2.0 0.9
H -4.0 -0.8 1.6
H 1.5 0.3 1.5
H 2.7 0.5 0.2
H 2.0 2.0 1.0
H 0.7 3.1 -0.6
H -0.3 2.2 -1.7
H 1.4 2.2 -1.9
H -0.5 -0.1 -1.7
H -1.0 -0.2 0.1
H -0.1 -2.3 -0.6
H 1.0 -1.6 0.6
H 1.6 -1.6 -2.3
H 2.3 -2.6 -1.1

25
product, -51 kJ/mol relative to the reactant
C -3.0 -0.6 2.4
C -2.1 -0.2 1.4
C -1.6 1.0 1.3
O -1.2 2.1 1.2
C 1.0 0.9 -0.9
C 1.9 1.0 0.3
C 0.6 2.1 -1.6
C 0.4 -0.3 -1.2
C 0.7 -1.6 -0.6
N 2.0 -2.2 -1.1
H -2.6 -1.4 3.0
H -3.9 -1.0 1.9
H -3.3 0.2 3.0
H 2.2 0.1 0.7
H 2.9 1.4 -0.1
H 1.5 1.7 1.0
H 0.2 2.8 -0.9
H -0.1 2.0 -2.4
H 1.5 2.6 -2.0
H -0.2 -0.3 -2.1
H -1.7 -0.9 0.6
H -0.1 -2.3 -0.8
H 0.8 -1.5 0.5
H 2.0 -2.1 -2.1
H 2.1 -3.2 -0.8

Bond lengths, start to saddle to product (Å; atoms in order): O4–C5 1.48, 2.18, 3.31; C8–H21 1.09, 1.26, 2.86; C2–H21 2.92, 1.55, 1.08


C=C[C@@H](C=N)C[C@H](C)O → C=C[C@@H]1C[C@H](C)O[C@@H]1N

22
reactant, positions in Å
C 0.1 -2.9 -0.6
C -0.8 -2.0 -1.0
C -0.8 -0.5 -0.6
C -2.0 -0.3 0.3
N -2.0 0.3 1.4
C 0.5 -0.0 0.0
C 0.8 1.5 -0.2
C 2.1 1.9 0.4
O -0.3 2.3 0.2
H 1.0 -2.6 0.1
H 0.1 -3.9 -0.9
H -1.6 -2.3 -1.6
H -1.0 0.0 -1.5
H -2.9 -0.8 -0.1
H -2.9 0.3 1.8
H 1.4 -0.5 -0.4
H 0.5 -0.2 1.1
H 0.9 1.6 -1.3
H 2.0 1.8 1.5
H 2.9 1.4 0.1
H 2.2 3.0 0.2
H -0.8 1.8 0.9

22
transition state, 185 kJ/mol above the reactant
C 0.1 -3.0 -0.1
C -0.8 -2.1 -0.6
C -0.6 -0.6 -0.7
C -1.6 0.2 -0.0
N -1.7 0.1 1.3
C 0.8 -0.1 -0.3
C 0.7 1.4 -0.4
C 1.7 2.1 0.5
O -0.6 1.7 0.1
H 1.1 -2.7 0.2
H -0.2 -4.0 -0.1
H -1.8 -2.4 -0.9
H -0.7 -0.4 -1.8
H -2.5 0.4 -0.6
H -2.6 0.5 1.7
H 1.6 -0.5 -0.8
H 0.9 -0.4 0.8
H 0.8 1.7 -1.4
H 1.6 1.9 1.5
H 2.7 1.9 0.1
H 1.6 3.2 0.4
H -0.9 1.2 1.1

22
product, -44 kJ/mol relative to the reactant
C 0.1 -2.9 0.1
C -0.8 -2.1 -0.4
C -0.5 -0.7 -0.8
C -1.4 0.4 -0.1
N -1.9 0.0 1.2
C 0.9 -0.1 -0.4
C 0.6 1.4 -0.5
C 1.5 2.3 0.3
O -0.7 1.6 -0.2
H 1.2 -2.7 0.2
H -0.1 -4.0 0.3
H -1.8 -2.4 -0.5
H -0.6 -0.6 -1.8
H -2.3 0.5 -0.7
H -2.4 0.8 1.6
H 1.7 -0.5 -1.0
H 1.1 -0.3 0.7
H 0.8 1.7 -1.6
H 1.4 2.0 1.4
H 2.6 2.2 0.1
H 1.2 3.3 0.2
H -1.1 -0.2 1.8

Bond lengths, start to saddle to product (Å; atoms in order): O9–H22 0.97, 1.24, 2.68; C4–O9 3.12, 1.85, 1.43; N5–H22 1.97, 1.32, 1.01